Ring opening, calculated (gas phase, no zero-point energy; from a machine-learned potential, ±0.02 eV)

(reaction energy; eV)
C=C1COC2=C(C2)N1 | C=C1COC(=C)[C]N1 | -0.86
C1=C2SN2N1 | N=CC1=NS1 | -2.97
NNC1(CF)OC=C1F | NN/C(CF)=C(\F)C=O | -1.23
CN1ONC1=S | C/N=C(\[S-])[NH+]=O | -0.34
C1=NPNCS1 | C=[NH+]P/N=C\[S-] | +1.33
C=C1C(C)=C(S)C1S | C=C=C(C)/C(S)=C/S | +0.37